Loss of propene: 10 computed examples (electronic energies, gas phase; products apart; closed-shell steps only)

reaction energy in kcal/mol
CCCOC(=S)CS → C=CC.O=C(S)CS: 13.0 ± 0.6
CCCOC(=S)CC(F)(F)F → C=CC.O=C(S)CC(F)(F)F: 15.4 ± 0.8
CCCOC(C)=S → C=CC.CC(=O)S: 13.7 ± 0.5
CCCOC(=S)CC → C=CC.CCC(=O)S: 13.5 ± 0.6
C=C(N)COC(=O)SC(C)C → C=C(N)COC(O)=S.C=CC: 34.2 ± 0.8
COC(=S)CC(C)C → C=C(S)OC.C=CC: 42.5 ± 0.6
CCC(=C=CN)C(C)C → C=CC.CCC#CCN: 27.8 ± 0.6
CCCOC(C)=S → C=CC.CC(O)=S: 15.6 ± 0.5
C#CCCC(=S)OCCC → C#CCCC(O)=S.C=CC: 16.5 ± 0.7
CC(C)C(=O)C(=O)C(=O)N=O → C=CC.O=CC(=O)C(=O)N=O: 34.3 ± 2.1